Computed reactions and barriers (gas phase, no zero-point energy; products apart; from a machine-learned potential)

CC(=O)C[CH:2]1C=C(F)[CH2:1]1 → CC(=O)C/[CH:2]=C/C(F)=[CH2:1] (ring opening): broken C1–C2; reaction energy -9.5 ± 0.6 kcal/mol, barrier 35.2 ± 0.6 kcal/mol

CC(=O)C[CH:2]1C=C(F)[CH2:1]1 → CC(=O)C/[CH:2]=C\C(F)=[CH2:1] (ring opening): broken C1–C2; reaction energy -8.2 ± 0.6 kcal/mol, barrier 39.7 ± 0.7 kcal/mol

C[C:3](CC1[CH:1]=C(F)[CH2:2]1)=[O:4] → C[C@:3]1([OH:4])C[C@@H]2[C@H:1]1C(F)=[CH:2]2 (rearrangement): broken C2–H5; formed C1–C3, O4–H5; reaction energy 16.7 ± 0.6 kcal/mol, barrier 54.0 ± 0.7 kcal/mol

CC([CH2:3][CH:2]1C=[C:1](F)C1)=[O:4] → CC(=[CH2:3])[O:4][C:1]1(F)C=[CH:2]C1 ([3,3] sigmatropic shift): broken C2–C3; formed C1–O4; reaction energy 14.7 ± 0.6 kcal/mol, barrier 55.5 ± 0.7 kcal/mol

CC([CH2:3]C1C[C:2](F)=[CH:1]1)=[O:4] → CC1=[CH:3][C@H]2C[C@H:2](F)[C@H:1]2[O:4]1 (rearrangement): broken C3–H5; formed C1–O4, C2–H5; reaction energy -4.9 ± 0.6 kcal/mol, barrier 72.1 ± 0.7 kcal/mol

CC([CH2:3][CH:2]1C=C(F)[CH2:1]1)=[O:4] → CC(=[CH2:3])[OH:4].FC1=C[CH:2]=[CH:1]1 (fragmentation): broken C1–H5, C2–C3; formed O4–H5; reaction energy 73.4 ± 0.6 kcal/mol, barrier 79.2 ± 0.6 kcal/mol

* * *

N#Cc1ccc(C2=C[CH2:2][CH2:1]2)cc1 → N#Cc1ccc(C(C=[CH2:2])=[CH2:1])cc1 (ring opening): broken C1–C2; reaction energy -5.7 ± 0.8 kcal/mol, barrier 35.3 ± 0.9 kcal/mol

* * *

CC(C)(C)[CH:2]1C=C(S)[CH2:1]1 → CC(C)(C)/[CH:2]=C/C(S)=[CH2:1] (ring opening): broken C1–C2; reaction energy -8.7 ± 0.6 kcal/mol, barrier 32.6 ± 0.6 kcal/mol

CC(C)(C)[CH:2]1C=C(S)[CH2:1]1 → CC(C)(C)/[CH:2]=C\C(S)=[CH2:1] (ring opening): broken C1–C2; reaction energy -2.2 ± 0.6 kcal/mol, barrier 38.7 ± 0.6 kcal/mol

CC(C)(C)C1C=[C:1]([SH:3])[CH2:2]1 → CC(C)(C)C(C=[C:1]=[S:3])[CH3:2] (rearrangement): broken C1–C2, S3–H4; formed C2–H4; reaction energy -4.4 ± 0.6 kcal/mol, barrier 66.4 ± 0.6 kcal/mol

CC(C)(C)C1[CH:1]=[C:2](S)[CH2:3]1 → CC(C)(C)[C@@H]1[C@@H:1]2[C@@H:2](S)[C@H:3]12 (rearrangement): broken C3–H4; formed C1–C3, C2–H4; reaction energy 22.8 ± 0.6 kcal/mol, barrier 82.4 ± 0.6 kcal/mol

C[C:3](C)(C)[CH:2]1C=C(S)[CH2:1]1 → C[CH:3](C)C.SC1=C[CH:2]=[CH:1]1 (fragmentation): broken C1–H4, C2–C3; formed C3–H4; reaction energy 61.1 ± 0.6 kcal/mol, barrier 91.2 ± 2.1 kcal/mol

* * *

Cl[CH:1]1C=C[CH2:2]1 → Cl/[CH:1]=C/C=[CH2:2] (ring opening): broken C1–C2; reaction energy -9.9 ± 0.4 kcal/mol, barrier 31.5 ± 0.4 kcal/mol

C1[CH:2]([Cl:1])[CH:3]=[CH:4]1 → C1[C@@H:2]2[C@@H:3]([Cl:1])[C@H:4]12 (rearrangement): broken Cl1–C2; formed Cl1–C3, C2–C4; reaction energy 15.2 ± 0.3 kcal/mol, barrier 55.5 ± 0.3 kcal/mol

C1=C[CH:2]([Cl:3])[CH2:1]1 → C1=C[CH:2]=[CH:1]1.[ClH:3] (loss of hydrogen chloride): broken C1–H4, C2–Cl3; formed Cl3–H4; reaction energy 55.0 ± 0.4 kcal/mol, barrier 67.9 ± 0.3 kcal/mol

C1=[CH:3][CH2:4][CH:2]1[Cl:1] → C1=[CH:3][CH:2]1[CH2:4][Cl:1] (rearrangement): broken Cl1–C2, C3–C4; formed Cl1–C4, C2–C3; reaction energy 24.4 ± 0.3 kcal/mol, barrier 77.9 ± 0.4 kcal/mol

Cl[CH:2]1C=C[CH2:1]1 → Cl[C:2]1=[CH:1]C=C1.[H:3][H:4] (loss of hydrogen): broken C1–H3, C2–H4; formed H3–H4; reaction energy 71.1 ± 0.3 kcal/mol, barrier 99.0 ± 0.4 kcal/mol